Lowest calculated barriers found (gas phase, no zero-point energy; reactants and products apart; closed-shell steps only)

reaction, barrier, reaction energy (kcal/mol)
C=C=C(C)SC.CC1=CNCO1>>C=C[C@](C)(SC)[C@@]1(C)C=NCO1,24.5 ± 0.9,-39.2 ± 0.8
C=C=C(C)SC.CC1=CNCO1>>C=C1OCNC1C/C=C(/C)SC,34.6 ± 0.8,-36.8 ± 0.8
C[C@H](Cl)[C@@H](O)F>>CC(Cl)C=O.F,47.6 ± 0.4,+13.2 ± 0.4
CCCC(F)C(C)(C)COC>>CC/C=C\C(C)(C)COC.F,64.0 ± 0.8,+18.8 ± 0.8